Partners for CN=C=S: lowest computed barriers found (electronic energies, gas phase; reactants and products apart; closed-shell steps only; from a machine-learned potential)

| partner | products | barrier (kcal/mol) | reaction energy (kcal/mol) |
|---|---|---|---|
| nitrone | CN([O-])CN(C)C#[S+] | 28.0 ± 2.1 | 23.9 ± 2.1 |
| 1,3-butadiene | CN1CC=CCC1=S | 33.5 ± 0.6 | -30.3 ± 0.6 |
| acetic acid | CNC(=S)OC(C)=O | 18.0 ± 0.6 | -7.1 ± 0.6 |
| cyclopentadiene | CN1C(=S)[C@H]2C=C[C@@H]1C2 | 27.1 ± 0.7 | -14.8 ± 0.6 |
| dimethylamine | C/N=C(\[S-])[NH+](C)C | 8.3 ± 0.5 | -2.8 ± 0.5 |
| furan | C/N=C1/S[C@H]2C=C[C@@H]1O2 | 30.4 ± 0.7 | 9.2 ± 0.6 |
| hydrogen cyanide | C=NC(=S)C=N | 46.3 ± 0.4 | 8.7 ± 0.5 |
| formic acid | C/N=C(/S)OC=O | 26.0 ± 0.5 | 7.0 ± 0.5 |
| performic acid | C[N+]([O-])=C=S.O=CO | 31.3 ± 0.6 | 12.1 ± 0.6 |
| 2-methoxybutadiene | C=CC1(OC)C/C(=N/C)S1 | 24.4 ± 0.7 | -8.3 ± 0.7 |
| formonitrile oxide | C/N=c1\oncs1 | 14.3 ± 0.5 | -33.4 ± 0.5 |
| methanol | C/N=C(/S)OC | 36.8 ± 0.4 | -1.5 ± 0.4 |
| 1-methoxybutadiene | COC1C=CCN(C)C1=S | 35.4 ± 0.7 | -25.5 ± 0.7 |
| diazomethane | C/N=C1\CN=NS1 | 17.4 ± 0.5 | -14.5 ± 0.5 |
| ozone | C/N=C1\OOOS1 | 13.4 ± 0.6 | -24.8 ± 0.5 |
| trimethylamine | C/N=C(/S)CN(C)C | 76.1 ± 0.6 | -2.8 ± 0.6 |